Calculated reactions and barriers (electronic energies, gas phase; products apart; closed-shell steps only; ±0.02 eV)

CC[C@](C)(O)[C@H:1]([CH3:2])[CH2:3]C=[S:4]>>C(=[CH2:3])[SH:4].CCC(C)(O)[CH:1]=[CH2:2]
broken C1-C3, C2-H5; formed S4-H5
barrier 2.25 eV, energy change 1.14 eV

CC[C@](C)(O)[C@H:1](C)[CH2:2][CH:3]=S>>CCC(C)(O)[C:1](C)=[CH2:2].S=[CH2:3]
broken C1-H4, C2-C3; formed C3-H4
barrier 2.60 eV, energy change 1.23 eV

CC[C@](C)(O)[C@H](C)[CH2:1]C=[S:2]>>CC[C@](C)(O)[C@H](C)/[CH:1]=C/[SH:2]
broken C1-H3; formed S2-H3
barrier 2.60 eV, energy change 0.03 eV

CC[C@:1](C)([OH:2])[C@H:3](C)CC=S>>CC/[C:1](C)=[C:3](\C)CC=S.[OH2:2]
broken C1-O2, C3-H4; formed O2-H4
barrier 3.07 eV, energy change 0.58 eV

C[C@H](CC=S)[C@:2](C)([CH2:1]C)[OH:3]>>CC(CC=S)/[C:2](C)=[CH:1]\C.[OH2:3]
broken C1-H4, C2-O3; formed O3-H4
barrier 3.15 eV, energy change 0.59 eV

CC[C@@](C)([C@H](C)[CH2:2][CH:3]=S)[OH:1]>>CCC(C)(C(C)[CH3:2])[O:1][CH:3]=S
broken O1-H4, C2-C3; formed O1-C3, C2-H4
barrier 3.96 eV, energy change -0.06 eV


CC(S)C(=[CH2:1])[O:2][CH2:3][OH:4]>>CC(S)C([CH3:1])=[O:2].[CH2:3]=[O:4]
broken O2-C3, O4-H5; formed C1-H5
barrier 1.49 eV, energy change 0.13 eV

CC([C:2](OCO)=[CH2:1])[SH:3]>>C[C@H]1[C@@:2](OCO)([CH3:1])[S:3]1
broken S3-H4; formed C1-H4, C2-S3
barrier 1.92 eV, energy change -0.18 eV

CC([C:2](OCO)=[CH2:1])[SH:3]>>C[C@@H]1[C@@:2](OCO)([CH3:1])[S:3]1
broken S3-H4; formed C1-H4, C2-S3
barrier 2.14 eV, energy change -0.19 eV

C=C(C(C)S)[O:1][CH2:2][OH:3]>>C=C(C(C)S)[OH:1].[CH2:2]=[O:3]
broken O1-C2, O3-H4; formed O1-H4
barrier 2.15 eV, energy change 0.62 eV

C[CH:2](C(OCO)=[CH2:1])[SH:3]>>C/[CH:2]=C(/OCO)[CH2:1][SH:3]
broken C2-S3; formed C1-S3
barrier 2.49 eV, energy change 0.18 eV


C[C:1]1([F:2])N(N)C[CH2:4][O:3]1>>C[C:1](N(N)C[CH2:4][F:2])=[O:3]
broken C1-F2, O3-C4; formed F2-C4
barrier 3.09 eV, energy change -0.21 eV

CC1(F)OC[CH2:1]N1[NH2:2]>>CC1(F)OC[CH-:1]N1[NH3+:2]
broken C1-H3; formed N2-H3
barrier 3.11 eV, energy change 3.07 eV

N[N:3]1CCO[C:2]1(F)[CH3:1]>>N[NH:3]CCO[C:2](F)=[CH2:1]
broken C1-H4, C2-N3; formed N3-H4
barrier 3.28 eV, energy change 1.31 eV

CC1(F)OC[CH2:1][N:2]1[NH2:3]>>CC(F)(OC[CH3:1])[N:2]=[NH:3]
broken C1-N2, N3-H4; formed C1-H4
barrier 3.45 eV, energy change 0.62 eV

NN1CC[O:3][C:2]1(F)[CH3:1]>>NN(CC[OH:3])[C:2](F)=[CH2:1]
broken C1-H4, C2-O3; formed O3-H4
barrier 3.51 eV, energy change 1.14 eV

C[C:1]1(F)[O:2][CH2:3][CH2:4][N:5]1N>>C[C:1](F)=[O:2].N/[N:5]=[CH:4]/[CH3:3]
broken C1-N5, O2-C3, C4-H6; formed C3-H6
barrier 3.61 eV, energy change 0.20 eV